Loss of hydrogen fluoride, calculated (gas phase, no zero-point energy; products apart; closed-shell steps only; machine-learned potential, ±0.6 kcal/mol)

(barrier, reaction energy; kcal/mol)
C/N=C(\C)NC(CS)SF>>C/N=C(C)/N=C/SCS.F  42.0  -2.5
C[C@H](CC(N)=S)[C@H](F)OCCl>>C/C(=C/OCCl)CC(N)=S.F  57.2  20.9
O=CC1(F)CCOCO1>>F.O=C=C1CCOCO1  65.1  28.6
CCC(S)(OC)C(=O)F>>CCC1(OC)SC1=O.F  43.8  20.8
CC(F)C1=C(O)OCO1>>C/C=C1\OCOC1=O.F  20.4  -18.9
O=C=C1OCC[C@H]1[C@H](O)CF>>C=C(O)C1CCOC1=C=O.F  66.9  8.2
FC1(Cl)C=CCOC1>>ClC1=COCC=C1.F  68.2  11.7
CC1(C)OC1P(F)ON>>CC1(C)O/C1=P/ON.F  78.2  49.5
FC1(Cl)C=CCOC1>>ClC1=CC=COC1.F  64.0  8.9
O=CC1(F)CCOCO1>>F.O=CC1=CCOCO1  56.6  14.8
CBC(F)(CC)CC>>CB/C(=C/C)CC.F  58.3  8.6
C=CCC/C(O)=C(/C)F>>C=C=C(O)CCC=C.F  78.9  27.0
C/N=C/C1SCN1F>>C/N=C/C1N=CS1.F  49.0  -36.8
CC(F)C1=C(O)OCO1>>C/C=C1/OCOC1=O.F  24.3  -17.3
CCC(C)(C)C(C)(F)Cl>>C=C(Cl)C(C)(C)CC.F  61.2  15.5
C[C@]1(Cl)C[C@@H](F)N1>>CC1(Cl)C=CN1.F  55.0  26.0
F[C@H](C=S)[C@H]1CN1>>F.S=C=CC1CN1  69.9  11.7
CC(C(=N)F)N(C)OCNO>>CC(C#N)N(C)OCNO.F  56.3  5.9
CC(C)[C@H](F)[C@H]1CCN=N1>>CC(C)/C=C1/CCN=N1.F  61.3  11.5